Easiest reactions found, calculated (electronic energies, gas phase; products apart; ±0.03 eV)

**C/C=C(/C=C/N)SC(=N)CC**

| product | barrier (eV) | reaction energy (eV) | kind |
|---|---|---|---|
| CCC#N.CCC(=S)/C=C/N | 1.38 | 0.13 |  |
| C/C=C1/CC(N)S1.CCC#N | 2.02 | 0.40 |  |
| C/C=C1/CC(N)N/C(=C/C)S1 | 2.38 | -0.15 |  |
| CC=C=N.CCC(=S)/C=C/N | 2.61 | 1.32 |  |
| C/C=C(/CC=N)SC(=N)CC | 2.86 | 0.18 | [1,3] hydrogen shift |
| C/C=C(/C=C/N)SC#N.CC | 4.54 | 0.65 | loss of ethane |